Computed reactions, easiest found (gas phase, no zero-point energy; reactants and products apart; from a machine-learned potential)

C=C(C)CN(C)OC
→ C=C(C)C.C=NOC: barrier 219 ± 3 kJ/mol   reaction energy 35 ± 2 kJ/mol
→ C=C(C)/C=N/C.CO: barrier 236 ± 2 kJ/mol   reaction energy -96 ± 2 kJ/mol  (loss of methanol)
→ C=NCC(=C)C.CO: barrier 247 ± 2 kJ/mol   reaction energy -63 ± 2 kJ/mol  (loss of methanol)
CN(C)CCC=O
→ CN(C)C/C=C\O: barrier 187 ± 2 kJ/mol   reaction energy 7 ± 2 kJ/mol  ([1,3] hydrogen shift)
→ C=CC=O.CNC: barrier 212 ± 2 kJ/mol   reaction energy 77 ± 2 kJ/mol  (loss of dimethylamine)
→ [CH]N(C)CCCO: barrier 229 ± 2 kJ/mol   reaction energy 148 ± 2 kJ/mol
→ C=COCN(C)C: barrier 249 ± 2 kJ/mol   reaction energy 50 ± 2 kJ/mol  ([1,3] shift of a group)
→ CN(C)C/C=C/O: barrier 287 ± 2 kJ/mol   reaction energy 36 ± 2 kJ/mol  ([1,3] hydrogen shift)
→ CN1CCC(=O)C1.[H][H]: barrier 365 ± 2 kJ/mol   reaction energy 48 ± 2 kJ/mol  (loss of hydrogen)
CC(C=O)S(C)(=O)=O
→ C/C(=C/O)S(C)(=O)=O: barrier 227 ± 2 kJ/mol   reaction energy 3 ± 2 kJ/mol  ([1,3] hydrogen shift)
→ CC(C=O)=S(C)(=O)O: barrier 240 ± 2 kJ/mol   reaction energy 144 ± 2 kJ/mol  ([1,3] hydrogen shift)
→ CC=S(C)(=O)OC=O: barrier 244 ± 2 kJ/mol   reaction energy 168 ± 2 kJ/mol  ([1,3] shift of a group)
→ C=S1(=O)OC(O)C1C: barrier 256 ± 2 kJ/mol   reaction energy 212 ± 2 kJ/mol
→ C=S(=O)(O)C(C)C=O: barrier 266 ± 2 kJ/mol   reaction energy 189 ± 2 kJ/mol  ([1,3] hydrogen shift)
→ C/C(=C\O)S(C)(=O)=O: barrier 289 ± 2 kJ/mol   reaction energy 20 ± 2 kJ/mol  ([1,3] hydrogen shift)
C=COC.CC(=O)OO
→ CC(=O)O.COC1CO1: barrier 80 ± 2 kJ/mol   reaction energy -202 ± 2 kJ/mol
→ COC(C)OOC(C)=O: barrier 165 ± 2 kJ/mol   reaction energy -89 ± 2 kJ/mol  (addition)
→ C=C(OO)OC(C)OC: barrier 176 ± 2 kJ/mol   reaction energy 37 ± 2 kJ/mol  (addition)
[SiH3]/N=C1/CN=N1
→ C=C=N[SiH3].N#N: barrier 94 ± 2 kJ/mol   reaction energy -228 ± 2 kJ/mol  (retro-[2+2] cycloaddition)
→ N#CC/N=N/[SiH3]: barrier 224 ± 2 kJ/mol   reaction energy -45 ± 2 kJ/mol
→ [SiH2]=N[C-]1CN=[NH+]1: barrier 241 ± 9 kJ/mol   reaction energy 129 ± 9 kJ/mol  ([1,4] hydrogen shift)
O=CC(CBr)B(O)O
→ OB(O)O/C=C\CBr: barrier 160 ± 2 kJ/mol   reaction energy -75 ± 2 kJ/mol  ([1,3] shift of a group)
→ C=CC=O.OB(O)Br: barrier 181 ± 2 kJ/mol   reaction energy 17 ± 2 kJ/mol
→ C=CB(O)O.O=CBr: barrier 226 ± 3 kJ/mol   reaction energy 95 ± 2 kJ/mol
→ O/C=C(/CBr)B(O)O: barrier 249 ± 2 kJ/mol   reaction energy -6 ± 2 kJ/mol  ([1,3] hydrogen shift)
→ O=CC(Br)CB(O)O: barrier 291 ± 3 kJ/mol   reaction energy 6 ± 2 kJ/mol